Loss of water: 24 computed examples (gas phase, no zero-point energy; products apart, ions in contact; closed-shell steps only; from a machine-learned potential)

(barrier, reaction energy; eV)
- O[C@H](CCS)[C@@H](S)Cl → O.SC/C=C/C(S)Cl: 3.30 ± 0.02, 0.66 ± 0.02
- NCC/C=N\[OH2+] → O.[NH+]#CCCN: 0.31 ± 0.02, -2.32 ± 0.02
- C=C[C@H]1S[C@@H](C)N1O → C=CC1=NC(C)S1.O: 2.76 ± 0.03, -1.24 ± 0.02
- CCC(C)N(C)O → CC/C(C)=N\C.O: 2.71 ± 0.02, -1.09 ± 0.02
- OCC/C=N/[OH2+] → C#[N+]CCO.O: 0.36 ± 0.02, -2.06 ± 0.02
- OCCC/C=N/[OH2+] → N=CCCC=[OH+].O: 0.61 ± 0.02, -1.13 ± 0.02
- C[C@H](O)[C@@](C)(O)PS → C=CC(C)(O)PS.O: 3.14 ± 0.02, 0.70 ± 0.02
- NCC(O)CC(=O)O → O.O=C1CC(O)CN1: 2.12 ± 0.02, 0.27 ± 0.02
- [OH2+]/N=C/CC1CCC1 → N=CCC1C[CH+]C1.O: 0.66 ± 0.03, -0.27 ± 0.03
- NC(=O)C/C(=N/[OH2+])C(F)F → O.O=C1CC(C(F)F)=N[NH2+]1: 0.79 ± 0.03, -1.17 ± 0.03
- C=CC/C(C)=N\[OH2+] → C=CCC#[N+]C.O: 0.49 ± 0.02, -1.97 ± 0.02
- O[C@H](CCS)[C@@H](S)Cl → O.SCC/C=C(\S)Cl: 3.07 ± 0.02, 0.59 ± 0.02
- [OH2+]/N=C(/CC1CCC1)C(F)F → FC(F)[N+]#CCC1CCC1.O: 0.74 ± 0.03, -2.14 ± 0.03
- CC(=O)O/C(C)=N/[OH2+] → Cc1n[o+]c(C)o1.O: 0.04 ± 0.02, -1.12 ± 0.02
- C[C@H](O)[C@@](C)(O)PS → C=C(PS)C(C)O.O: 3.22 ± 0.02, 0.74 ± 0.02
- [OH2+]/N=C/CS → C1C2[N+]#[SH]12.O: 0.26 ± 0.02, -0.83 ± 0.02
- C=COC(F)CN(C)O → C=COC(F)CN=C.O: 2.72 ± 0.03, -0.93 ± 0.03
- O=C(O)C/C=N/[OH2+] → O.[OH+]=C1CC=NO1: 0.17 ± 0.02, -0.62 ± 0.02
- CCCCC(C)(O)F → C=C(F)CCCC.O: 3.38 ± 0.02, 1.03 ± 0.02
- OCC[C@](F)(CO)[C@H](P)CO → C=C[C@](F)(CO)[C@H](P)CO.O: 3.19 ± 0.03, 0.70 ± 0.03
- [OH2+]/N=C/CC(F)F → C#[N+]CC(F)F.O: 0.66 ± 0.02, -1.95 ± 0.02
- [OH2+]/N=C(\S)CC1CC1 → O.[SH+]=C=NCC1CC1: 0.21 ± 0.02, -1.97 ± 0.02
- C/C(Cl)=N/[OH2+] → CC#[N+]Cl.O: 1.49 ± 0.02, -0.83 ± 0.02
- CCC(CN)(NO)C(O)(O)Cl → CCC(CN)(NO)C(=O)Cl.O: 2.16 ± 0.03, 0.33 ± 0.03